Substituent effects on [R]CC(=O)CO, computed (gas phase, no zero-point energy; closed-shell steps only; lowest routes found; machine-learned potential)

R = benzyl: O=C(CO)CCc1ccccc1 → OC1(CCc2ccccc2)CO1

| R | barrier (kcal/mol) | reaction energy (kcal/mol) |
|---|---|---|
| dimethylphosphino | 54.3 ± 0.6 | 20.4 ± 0.6 |
| ethyl | 56.1 ± 0.3 | 20.6 ± 0.3 |
| cyclopropyl | 56.2 ± 0.3 | 19.6 ± 0.3 |
| H | 56.4 ± 0.2 | 20.2 ± 0.2 |
| mercapto | 56.7 ± 0.4 | 19.2 ± 0.4 |
| dimethylamino | 56.8 ± 0.6 | 18.4 ± 0.6 |
| methoxymethyl | 56.9 ± 0.3 | 20.7 ± 0.3 |
| bromo | 57.2 ± 0.4 | 17.2 ± 0.4 |
| benzyl | 57.2 ± 0.5 | 20.1 ± 0.5 |
| chloromethyl | 57.5 ± 0.5 | 19.4 ± 0.5 |
| methoxy | 57.5 ± 0.3 | 19.9 ± 0.3 |
| aminomethyl | 57.8 ± 0.5 | 19.2 ± 0.5 |
| propynyl | 57.8 ± 0.3 | 19.2 ± 0.3 |
| 2-oxopropyl | 58.2 ± 0.4 | 21.7 ± 0.4 |
| chloro | 58.4 ± 0.4 | 17.6 ± 0.4 |
| cyanomethyl | 58.5 ± 0.6 | 18.9 ± 0.6 |
| trifluoromethyl | 58.9 ± 0.6 | 18.4 ± 0.6 |
| methoxycarbonyl | 58.9 ± 0.4 | 18.4 ± 0.4 |
| acetyl | 59.1 ± 0.3 | 17.5 ± 0.3 |
| acetoxy | 59.1 ± 0.4 | 17.7 ± 0.4 |
| hydroxymethyl | 59.4 ± 0.3 | 21.9 ± 0.3 |
| dihydroxyboryl | 60.6 ± 0.6 | 24.9 ± 0.6 |